Calculated reactions (gas phase, no zero-point energy; relative to separate molecules; closed-shell steps only; machine-learned potential)

Reactant: CN(C)SC(C)(C)O
Product: C=NC.CC(C)(O)S
Barrier: 61.2 ± 2.1 kcal/mol

Reactant: CN(C)SC(C)(C)O
Product: CN(C)C(C)(C)SO
Barrier: 68.2 ± 0.7 kcal/mol

Reactant: CN(C)SC(C)(C)O
Product: C=C(C)SN(C)C.O
Barrier: 75.2 ± 0.6 kcal/mol

Reactant: CN(C)SC(C)(C)O
Product: C.CC(=O)SN(C)C
Barrier: 87.2 ± 0.6 kcal/mol


Reactant: S/N=C/NCNS
Product: SN/C=N/CNS
Barrier: 49.8 ± 0.5 kcal/mol

Reactant: S/N=C/NCNS
Product: SN/C=N\CNS
Barrier: 53.1 ± 0.5 kcal/mol

Reactant: S/N=C/NCNS
Product: [S-][NH2+]CN/C=N/S
Barrier: 53.4 ± 0.5 kcal/mol

Reactant: S/N=C/NCNS
Product: S=NCNCNS
Barrier: 74.7 ± 2.1 kcal/mol


Reactant: C#CC1CCC1.COC1(N)OS1
Product: C1=C(C2CCC2)S1.COC(N)=O
Barrier: 37.9 ± 2.2 kcal/mol


Reactant: C=C=C=C(F)[C@@H]1C[C@H]1C
Product: CC#C/C(F)=C1\CC1C
Barrier: 65.2 ± 0.6 kcal/mol

Reactant: C=C=C=C(F)[C@@H]1C[C@H]1C
Product: C=C=C=C=C1CC1C.F
Barrier: 76.8 ± 0.7 kcal/mol

Reactant: C=C=C=C(F)[C@@H]1C[C@H]1C
Product: CC1=C=C(F)[C@@H]2C[C@]12C
Barrier: 84.8 ± 0.7 kcal/mol


Reactant: C=N[C@@]12CCCC[C@@H]1C2
Product: C=C1CCCC/C1=N/C
Barrier: 52.7 ± 0.7 kcal/mol

Reactant: C=N[C@@]12CCCC[C@@H]1C2
Product: C/N=C1\CC=CCCC1
Barrier: 60.7 ± 0.6 kcal/mol


Reactant: CO/C(=C/N)C(C)O
Product: C/C=C(\C=N)OC.O
Barrier: 48.5 ± 0.6 kcal/mol

Reactant: CO/C(=C/N)C(C)O
Product: C.CO/C(C=O)=C/N
Barrier: 83.4 ± 0.6 kcal/mol